Computed reactions and barriers (gas phase, no zero-point energy; products apart)

reactant: CC(Br)C(/C(F)=C\[CH3:1])=[S:2]
product: CC(Br)/C(=C(\F)C=[CH2:1])[SH:2]
bonds: broken C1-H3; formed S2-H3
barrier: 27 ± 1 kcal/mol
reaction energy: -1 ± 1 kcal/mol

reactant: CC(Br)[C:3](/[C:2](F)=C\[CH3:1])=[S:4]
product: C[C@H](Br)[C@H:3]1[C@:2](F)(C=[CH2:1])[S:4]1
bonds: broken C1-H5; formed C2-S4, C3-H5
barrier: 60 ± 2 kcal/mol
reaction energy: 0 ± 1 kcal/mol

reactant: CC(Br)C(/C(F)=[CH:2]\[CH3:1])=[S:3]
product: CC(Br)C1=C(F)[CH2:2][CH2:1][S:3]1
bonds: broken C1-H4; formed C1-S3, C2-H4
barrier: 61 ± 1 kcal/mol
reaction energy: -15 ± 1 kcal/mol

reactant: C/[CH:1]=C(/F)C(=[S:2])[CH:3](C)Br
product: C[CH2:1]/C(F)=C1/[S:2][C:3]1(C)Br
bonds: broken C3-H4; formed C1-H4, S2-C3
barrier: 62 ± 2 kcal/mol
reaction energy: 8 ± 1 kcal/mol

reactant: C/C=C(/F)C(=[S:1])[CH:2](C)Br
product: C/C=C(F)\C([SH:1])=[C:2](/C)Br
bonds: broken C2-H3; formed S1-H3
barrier: 63 ± 1 kcal/mol
reaction energy: 0 ± 1 kcal/mol

reactant: C/[CH:1]=C(/F)[C:2](=S)[CH:3](Br)[CH3:4]
product: Br[CH:3]=[CH2:4].C[CH2:1]C(F)=[C:2]=S
bonds: broken C2-C3, C4-H5; formed C1-H5
barrier: 74 ± 1 kcal/mol
reaction energy: 40 ± 1 kcal/mol


reactant: C=C(SC)[C:1](CC)([OH:2])[O:3]CC
product: C=C(SC)[C:1](CC)=[O:2].CC[OH:3]
bonds: broken C1-O3, O2-H4; formed O3-H4
barrier: 43 ± 1 kcal/mol
reaction energy: 12 ± 1 kcal/mol

reactant: CC[C:2](O)(C(SC)=[CH2:1])[O:3][CH2:4]C
product: CC/[C:2](O)=C(/SC)[CH3:1].C[CH:4]=[O:3]
bonds: broken C2-O3, C4-H5; formed C1-H5
barrier: 44 ± 1 kcal/mol
reaction energy: 5 ± 1 kcal/mol

reactant: C=C(SC)C(O)(CC)[O:1][CH2:2][CH3:3]
product: C=C(SC)C(O)(CC)[OH:1].[CH2:2]=[CH2:3]
bonds: broken O1-C2, C3-H4; formed O1-H4
barrier: 70 ± 1 kcal/mol
reaction energy: 18 ± 1 kcal/mol

reactant: C=C(SC)[C:1](OCC)([OH:2])[CH2:3]C
product: C=C(SC)/[C:1](OCC)=[CH:3]\C.[OH2:2]
bonds: broken C1-O2, C3-H4; formed O2-H4
barrier: 71 ± 1 kcal/mol
reaction energy: 18 ± 1 kcal/mol


reactant: CC[C@H](C)[C@H](C)C(=O)[CH:1]([OH:2])[OH:3]
product: CC[C@H](C)[C@H](C)C(=O)[CH:1]=[O:2].[OH2:3]
bonds: broken C1-O3, O2-H4; formed O3-H4
barrier: 45 ± 1 kcal/mol
reaction energy: 13 ± 1 kcal/mol

reactant: CC[C@@H](C)[C@@H:1](C)C(C(O)O)=[O:2]
product: CCC(C)/[C:1](C)=C(\C(O)O)[OH:2]
bonds: broken C1-H3; formed O2-H3
barrier: 76 ± 1 kcal/mol
reaction energy: 9 ± 1 kcal/mol

reactant: CC[C@@H](C)[C@@H](C)C(=[O:1])[CH:2](O)O
product: CC[C@@H](C)[C@@H](C)C([OH:1])=[C:2](O)O
bonds: broken C2-H3; formed O1-H3
barrier: 79 ± 1 kcal/mol
reaction energy: 13 ± 1 kcal/mol